Easiest reactions found, calculated (gas phase, electronic energies; relative to separate molecules; machine-learned potential, ±0.03 eV)

reaction, reaction energy, barrier (eV)
CCC(=N)[SiH3].CSC#CBr>>CCC(=N)[SiH2]C(Br)[C]SC,-0.73,1.48
CCC(=N)[SiH3].CSC#CBr>>CSC1=C(Br)NC(C)([SiH3])C1,-2.44,3.47